Easiest reactions found, calculated (electronic energies, gas phase; products apart; closed-shell steps only)

Cl[C@@]1(Br)S[C@@H]2C[C@@H]21
  S=CC/C=C(/Cl)Br   activation energy 42 ± 2 kcal/mol, ΔE = -7 ± 1 kcal/mol
  C=C[C@@H]1S[C@@]1(Cl)Br   activation energy 62 ± 2 kcal/mol, ΔE = -7 ± 1 kcal/mol

CC(C)[C@@]12C[C@@H]1CN2O
  C=CC/C(=N/O)C(C)C   activation energy 36 ± 1 kcal/mol, ΔE = -26 ± 1 kcal/mol
  CC(C)[C@@]12C[C@@H]1C=N2.O   activation energy 63 ± 1 kcal/mol, ΔE = -11 ± 1 kcal/mol  (loss of water)
  CC(C)C12CC1C[NH+]2[O-]   activation energy 92 ± 1 kcal/mol, ΔE = 17 ± 1 kcal/mol  ([1,2] hydrogen shift)

C=C(C)C1CCOCN1
  C=NC(CCO)C(=C)C   activation energy 66 ± 1 kcal/mol, ΔE = 12 ± 1 kcal/mol
  C=CC(NCO)C(=C)C   activation energy 83 ± 1 kcal/mol, ΔE = 14 ± 1 kcal/mol